[R]C=C=C with ethanol (addition): computed barriers against R (gas phase, electronic energies; relative to separate molecules; closed-shell steps only; lowest routes found; ±0.5 kcal/mol)

R = acetamido: C=C=CNC(C)=O.CCO → C=CC(NC(C)=O)OCC

barrier, kcal/mol
C=C=CCC.CCO → C=CC(CC)OCC: 53
C=C=CCCO.CCO → C=CC(CCO)OCC: 53
C=C=CP(C)C.CCO → C=CC(OCC)P(C)C: 52
C=C=CCF.CCO → C=CC(CF)OCC: 55
C=C=CCC(C)=O.CCO → C=CC(CC(C)=O)OCC: 56
C=C=Cc1cccs1.CCO → C=CC(OCC)c1cccs1: 53
C=C=CNC(C)=O.CCO → C=CC(NC(C)=O)OCC: 52
C=C=CC(C)=O.CCO → C=CC(OCC)C(C)=O: 59
C=C=COC(C)=O.CCO → C=CC(OCC)OC(C)=O: 47
C=C=CN.CCO → C=CC(N)OCC: 37